Isomers by computed energy, kcal/mol (electronic energies, gas phase; best shapes found; from a machine-learned potential, ±0.7 kcal/mol)

isomer,energy
CN[C@@H]1CC(=N)[C@@](C)(F)C1,0
CN1C=C[C@@](C)(F)[C@@]1(C)N,0
C=C1N[C@@H](NC)C[C@]1(C)F,4
C/N=C/CC(C)(F)C(C)=N,6
C=C(N)C(C)(F)C/C=N/C,10